[1,3] hydrogen shift: 10 computed examples (gas phase, no zero-point energy; closed-shell steps only; from a machine-learned potential)

(reaction energy, barrier; eV)
C/C=C(\O)C1=CCC1 → CCC(=O)C1=CCC1: -0.37 ± 0.01, 2.76 ± 0.01
C=C(N)/C=C(\S)CC → CC/C(S)=C/C(C)=N: -0.33 ± 0.02, 2.70 ± 0.02
C/C(N)=C(/C)P → CC(=P)C(C)N: 0.27 ± 0.02, 2.87 ± 0.02
CC[C@H](Cl)N(N)[C@@H](C)C(=O)S → CC[C@H](Cl)N(N)[C@@H](C)C(O)=S: 0.18 ± 0.03, 1.41 ± 0.03
COC[S+]1CC1S(C)(=O)=O → C=S(=O)(O)C1C[S+]1COC: 1.79 ± 0.03, 2.91 ± 0.03
C/C=C/C=C(\N)CC → C/C=C(\[NH3+])[CH-]/C=C/C: 2.63 ± 0.02, 3.44 ± 0.02
C=C1N[SiH2]N=C1Br → CC1=N[SiH2]N=C1Br: 0.11 ± 0.02, 3.21 ± 0.02
[BH3-]OC(/C=C/C(F)F)=[O+]\C → BOC(/C=C/C(F)F)OC: -0.92 ± 0.03, 0.63 ± 0.03
CC1=C2CC2=C=CCC1 → C=C1CCC=C=C2CC12: -2.29 ± 0.02, 1.68 ± 0.02
C/C(N)=C(/C)P → CC(=N)C(C)P: -0.01 ± 0.02, 2.84 ± 0.02